Computed activation energies (electronic energies, gas phase; relative to separate molecules; from a machine-learned potential, ±4 kJ/mol)

reaction, barrier (kJ/mol)
C=C(P)C1=CC1.FC1=C(Br)CC1 -> F[C@]12CC[C@@]1(Br)CC(P)=C1C[C@H]12 | 106
C=C(P)C1=CC1.FC1=C(Br)CC1 -> F[C@]12CC[C@@]1(Br)CC(P)=C1C[C@@H]12 | 109
C=C(P)C1=CC1.FC1=C(Br)CC1 -> F[C@]1(CC(=P)C2=CC2)CC[C@@H]1Br | 110